Ring closure (ring of 5), calculated barrier and reaction energy (electronic energies, gas phase; closed-shell steps only; from a machine-learned potential)

barrier, reaction energy in kcal/mol
- C=C(C)CC(=O)/C=C(\[O-])CC#CC → C=C(C)CC(=O)C1C(=O)C[C-]=C1C: 33 ± 1, 19 ± 1
- CC1=C(OC=C(N)N)C1 → CC12CC1=[O+][CH-]C2(N)N: 59 ± 1, 25 ± 1
- C=N[C@H](Cl)[C@H](O)C(Br)=C=S → C=[N+]1C([S-])=C(Br)[C@@H](O)[C@H]1Cl: 11 ± 1, -6 ± 1
- C=C(C)c1ccco1 → CC1=C2C=CC(C1)O2: 114 ± 2, 73 ± 1
- C=C=CBC=O → C=C1C=[BH-]C=[O+]1: 15 ± 1, -12 ± 1
- C/C=C/c1ccco1 → C[C@H]1C=C2C=C[C@@H]1O2: 87 ± 1, 76 ± 1
- C=C(C=O)C1=NC=CC1 → O=CC1=C2CC(C=N2)C1: 78 ± 1, 61 ± 1
- C=C=C(C(C)=O)C(=O)CO → C=C1[OH+]CC([O-])=C1C(C)=O: 29 ± 1, 23 ± 1
- C=CP(C)/N=C(\C)C#N → CP1=CCC(C)(C#N)N=1: 61 ± 2, 17 ± 1